Calculated reactions and barriers (gas phase, electronic energies; reactants and products apart; from a machine-learned potential, ±0.6 kcal/mol)

O=C1C[C:2](Cl)=[CH:1]1.OC(OCF)[SH:3] → O=C1C[C:2](Cl)([S:3]C(O)OCF)[CH2:1]1 (addition): broken S3–H4; formed C1–H4, C2–S3; Ea = 47.8 kcal/mol, reaction energy -22.5 kcal/mol

FCOC(S)[OH:3].O=C1C[C:2](Cl)=[CH:1]1 → O=C1C[C:2](Cl)([O:3]C(S)OCF)[CH2:1]1 (addition): broken O3–H4; formed C1–H4, C2–O3; Ea = 52.6 kcal/mol, reaction energy -17.0 kcal/mol

---

C[C@H](OCN)[C@@H:1]([Br:2])[CH2:3][SiH3:4] → CC(OCN)[CH:1]=[CH2:3].[Br:2][SiH3:4] (fragmentation): broken C1–Br2, C3–Si4; formed Br2–Si4; Ea = 46.0 kcal/mol, reaction energy 0.0 kcal/mol

C[C@H:1](OCN)[C@H:2](C[SiH3])[Br:3] → C/[C:1](OCN)=[CH:2]\C[SiH3].[BrH:3] (loss of hydrogen bromide): broken C1–H4, C2–Br3; formed Br3–H4; Ea = 47.7 kcal/mol, reaction energy 18.9 kcal/mol

C[C@H](OCN)[C@@H:1]([Br:2])[CH2:3][SiH3] → CC(OCN)/[CH:1]=[CH:3]/[SiH3].[BrH:2] (loss of hydrogen bromide): broken C1–Br2, C3–H4; formed Br2–H4; Ea = 50.2 kcal/mol, reaction energy 19.3 kcal/mol

C[C@@H]([C@@H](Br)C[SiH3])[O:1][CH2:2][NH2:3] → C[C@@H]([C@@H](Br)C[SiH3])[OH:1].[CH2:2]=[NH:3] (fragmentation): broken O1–C2, N3–H4; formed O1–H4; Ea = 58.5 kcal/mol, reaction energy 16.2 kcal/mol

NC[O:3][C@H:2]([C@@H](Br)C[SiH3])[CH3:1] → NC[OH:3].[SiH3]CC(Br)[CH:2]=[CH2:1] (fragmentation): broken C1–H4, C2–O3; formed O3–H4; Ea = 69.5 kcal/mol, reaction energy 17.4 kcal/mol

C[C@H:1]([O:2]CN)[C@@H:3](Br)C[SiH3] → C/[CH:1]=[C:3](/Br)C[SiH3].NC[OH:2] (fragmentation): broken C1–O2, C3–H4; formed O2–H4; Ea = 72.2 kcal/mol, reaction energy 15.8 kcal/mol